Retro-[4+2] cycloaddition, calculated (gas phase, electronic energies; products apart; closed-shell steps only; from a machine-learned potential)

(reaction energy; kcal/mol)
CC1=C=C(O)C(=C=O)C(C)S1 | CC#CC(O)=C=C=O.CC=S | 31.0 ± 0.8
O=C1CCSC(F)=N1 | C=C.O=C=NC(F)=S | 33.5 ± 0.6
CC1=CC(C)CCO1 | C/C=C\C(C)=O.C=C | 29.2 ± 0.3
C[C@@H]1N=C(F)CO[C@@H]1Br | C=C(F)/N=C/C.O=CBr | 24.9 ± 0.6
CC1CON=C(N)C1 | C=C(N)N=O.C=CC | 47.3 ± 0.6
O=C1CNC=CN1CSS | C=C=O.N=C/C=N/CSS | 49.0 ± 0.7